[R]CCBr with hydroxylamine (substitution at carbon): computed barriers for 5 substituents R (gas phase, no zero-point energy; relative to separate molecules; products in contact; closed-shell steps only; lowest routes found; ±0.5 kcal/mol)

R = chloro: ClCCBr.NO → O[NH2+]CCCl.[Br-]

| R | barrier (kcal/mol) | reaction energy (kcal/mol) |
|---|---|---|
| trimethylsilyl | 45.8 | -4.4 |
| chloro | 51.2 | -15.3 |
| aminomethyl | 51.3 | -13.7 |
| formyl | 52.0 | -13.0 |
| H | 55.9 | -15.8 |